Calculated barriers (electronic energies, gas phase; closed-shell steps only)

reaction, barrier (kJ/mol)
N#CC(N)(O)Cc1ccccc1 -> N.N#CC(=O)Cc1ccccc1 | 167 ± 4
N#CC(N)(O)Cc1ccccc1 -> N#C/C(N)=C/c1ccccc1.O | 256 ± 4
N#CC(N)(O)Cc1ccccc1 -> C=C1C=CC=CC1.N#CC(=N)O | 298 ± 4
N#CC(N)(O)Cc1ccccc1 -> C=C1C=CC=CC1N=C=C(N)O | 312 ± 4
N#CC(O)Cc1cccs1 -> C=C1CC=CS1.N#CC=O | 213 ± 3
N#CC(O)Cc1cccs1 -> C=C1SC=CC1N=C=CO | 277 ± 3
N#CC(O)Cc1cccs1 -> O[C@@H]1C[C@]23C=C[C@H](N=C12)S3 | 302 ± 3
N#CC(O)Cc1cccs1 -> C=C1C=CCS1.N#CC=O | 317 ± 3
N#CC(O)Cc1cccs1 -> O=CCc1cccs1.[C-]#[NH+] | 359 ± 3
N#CC(O)Cc1cccs1 -> Cc1cccs1.N#CC=O | 402 ± 3
COCCC(C)(O)C#N -> C=CC(C)(O)C#N.CO | 309 ± 3
COCCC(C)(O)C#N -> C=C(C#N)CCOC.O | 327 ± 3
COCCC(C)(O)C#N -> CO[C@@H](C)[C@](C)(O)C#N | 462 ± 3
C=C(C)C(O)(C#N)C[SiH3] -> C=[SiH2].CC(C)=C(O)C#N | 254 ± 3
C=C(C)C(O)(C#N)C[SiH3] -> C=C(C)/C(C#N)=C\[SiH3].O | 287 ± 3
C=C(C)C(O)(C#N)C[SiH3] -> C=C(C)C(=O)C[SiH3].[C-]#[NH+] | 346 ± 3
C=C(C)C(O)(C#N)C[SiH3] -> C=C=C.N=C=C(O)C[SiH3] | 358 ± 3
C=C(C)C(O)(C#N)C[SiH3] -> C=C(C)C(=O)C#N.C[SiH3] | 361 ± 3
N#CC(O)(C=O)CS -> C=S.N=C=C(O)C=O | 216 ± 2
N#CC(O)(C=O)CS -> O=CC1(O)[C]NSC1 | 261 ± 2
N#CC(O)(C=O)CS -> N=C1SCC1(O)C=O | 273 ± 2
N#CC(O)(C=O)CS -> N#CC(S)(C=O)CO | 324 ± 3
N#CC(O)(C=O)CS -> N#CC(O)(S)CC=O | 378 ± 9
N#CC(O)(C=O)CS -> CS.N#CC(=O)C=O | 409 ± 2
COC(=O)C(O)(C#N)CC1CC1 -> CO[C@@]1(O)O[C@@]1(C#N)CC1CC1 | 217 ± 4
COC(=O)C(O)(C#N)CC1CC1 -> CO.N#CC(=O)CC1CC1.[C-]#[O+] | 246 ± 4
COC(=O)C(O)(C#N)CC1CC1 -> COC(=O)C(=O)CC1CC1.[C-]#[NH+] | 273 ± 4
COC(=O)C(O)(C#N)CC1CC1 -> C=CCCC(O)(C#N)C(=O)OC | 303 ± 9
COC(=O)C(O)(C#N)CC1CC1 -> CC1CC1.COC(=O)C(=O)C#N | 416 ± 4
CC#CC(O)(C#N)CC(F)(F)F -> C=C=C1C(=N)C1(O)CC(F)(F)F | 282 ± 4
CC#CC(O)(C#N)CC(F)(F)F -> CC#C/C(C#N)=C\C(F)(F)F.O | 282 ± 4
CC#CC(O)(C#N)CC(F)(F)F -> C/C=C1/OC1(C#N)CC(F)(F)F | 302 ± 4
CC#CC(O)(C#N)CC(F)(F)F -> C=C=C=C(C#N)CC(F)(F)F.O | 312 ± 4
CC#CC(O)(C#N)CC(F)(F)F -> CC#CC(=O)C#N.CC(F)(F)F | 404 ± 4
CC(O)(C#N)c1ccccc1 -> C.N#CC(=O)c1ccccc1 | 385 ± 3
N#CC(O)(CCC(=O)O)c1ccc(F)cc1 -> N#C[C@@]1(O)CCC(=O)O[C@@H]2C=C(F)C=C[C@H]21 | 293 ± 5
CCC(O)(C#N)CP(C)C -> C=C.CP(C)CC(O)=C=N | 304 ± 3
CCC(O)(C#N)CP(C)C -> CC/C(C#N)=C/P(C)C.O | 308 ± 3
CCC(O)(C#N)CP(C)C -> CP(C)CC1(O)[C]NCC1 | 377 ± 3
CCC(O)(C#N)CP(C)C -> CCC(=O)C#N.CP(C)C | 386 ± 3
CCC(O)(C#N)CP(C)C -> CC.CP(C)CC(=O)C#N | 394 ± 3
CCC(O)(C#N)CP(C)C -> CCC1(O)CP(C)CC1=N | 400 ± 3
N#CC(O)(C#N)Cc1ccc(F)cc1 -> C=C1C=CC(F)=CC1N=C=C(O)C#N | 272 ± 4
N#CC(O)(C#N)Cc1ccc(F)cc1 -> N#CC(=O)Cc1ccc(F)cc1.[C-]#[NH+] | 288 ± 4
N#CC(O)(C#N)Cc1ccc(F)cc1 -> N#CC1(C#N)CC2(C=CC(F)=CC2)O1 | 314 ± 4
N#CC(O)(C#N)Cc1ccc(F)cc1 -> N#CC1(C#N)CC2=CC=C(F)CC2O1 | 326 ± 4
CC(=O)OC(O)(C#N)CCF -> CC(=O)O.N#CC(=O)CCF | 78 ± 3
CC(=O)OC(O)(C#N)CCF -> CC(=O)O.N#C/C(O)=C/CF | 212 ± 3
CC(=O)OC(O)(C#N)CCF -> CC(=O)C#N.O=C(O)CCF | 257 ± 3
CC(=O)OC(O)(C#N)CCF -> C=CC(O)(C#N)OC(C)=O.F | 287 ± 3